Calculated relative energies of isomers, kcal/mol (electronic energies, gas phase; best shapes found; ±0.7 kcal/mol)

C/C=C1/C(OC)=NCC1C < C=C(C)/C(=C\C)C(=N)OC < COC(=N)C1=C(C)CC1C
0.0, 14.9, 17.4